Loss of ammonia, calculated (gas phase, electronic energies; closed-shell steps only; ±0.6 kcal/mol)

barrier in kcal/mol
NCN/C=C/CNN>>N.N=C/C=C/NCN  72.8
C=C(C)[Si](N)(O)/C=N/N>>C=C(C)[Si](N)(O)C#N.N  62.8
C=C1CNC(N)O1>>C=C1CN=CO1.N  55.9
CS[C@@](C)(N)[C@@]1(Cl)C[C@H]1Br>>C=C(SC)[C@@]1(Cl)C[C@H]1Br.N  76.2
CSC(N)(O)C(C)(C)[SiH3]>>CSC(=O)C(C)(C)[SiH3].N  34.2
NC(N)(O)C(CO)C[SiH3]>>N.N=C(O)C(CO)C[SiH3]  54.8